Partners for C=CP(C)C: lowest calculated barriers found (gas phase, no zero-point energy; relative to separate molecules; closed-shell steps only; machine-learned potential, ±0.6 kcal/mol)

- methyl vinyl ether → CO[C@H]1CC[C@H](C)P1C (barrier 77.3 kcal/mol, reaction energy -37.1 kcal/mol)
- ethanol → CCOCCP(C)C (barrier 49.2 kcal/mol, reaction energy -17.3 kcal/mol)
- aniline → C[C@H]([C@@H]1C=CC=CC1=N)P(C)C (barrier 44.0 kcal/mol, reaction energy 3.6 kcal/mol)
- furan → CP(C)[C@H]1C[C@@H]2C=C[C@H]1O2 (barrier 22.5 kcal/mol, reaction energy -12.5 kcal/mol)
- trimethylphosphine → CP(C)CCCP(C)C (barrier 84.5 kcal/mol, reaction energy -22.6 kcal/mol)
- hydrogen cyanide → CP1CC1CC=N (barrier 59.2 kcal/mol, reaction energy -8.1 kcal/mol)